Calculated reactions, lowest barriers found (gas phase, electronic energies; closed-shell steps only; machine-learned potential, ±0.6 kcal/mol)

reactant: C=C=C(C)CB(O)NP
product: C=C/C(C)=C\B(O)NP
reaction energy: -15 kcal/mol
barrier: 63 kcal/mol

reactant: C=C=C(C)CB(O)NP
product: C=C1OB(NP)CC1C
reaction energy: -21 kcal/mol
barrier: 71 kcal/mol